Loss of hydrogen cyanide, calculated (gas phase, electronic energies; closed-shell steps only)

barrier in kcal/mol
CC1C=NOC1=O>>C#N.CC1OC1=O  56.8 ± 0.5
N=CCCCC(F)=C=O>>C#N.CCCC(F)=C=O  103.5 ± 0.7
CN/C=C/N(C)C=N>>C#N.C/N=C/CNC  52.5 ± 0.6
N#C/C=N\C(=O)Cl>>C#N.N#CC(=O)Cl  86.7 ± 2.1
CN/C=C/N(C)C=N>>C#N.CN/C=C/NC  69.0 ± 0.6
C=C=C=C(S)OC=N>>C#N.C=C=CC(=O)S  29.3 ± 0.6
C=N[C@H]1C=C(C)[C@@H]1O>>C#N.C[C@H]1C=C[C@H]1O  51.2 ± 0.6
CC#CC(C=N)(C=O)CC>>C#N.CC#C/C(=C\O)CC  39.0 ± 0.7